Calculated reactions (electronic energies, gas phase; relative to separate molecules; ±0.8 kcal/mol)

Reactions of CCOC(=S)Br.N/C(O)=N/CO

| product | barrier (kcal/mol) |
|---|---|
| Br.CCOC(=S)OC/N=C(/N)O | 31.8 |
| CCOC(S)(Br)OC/N=C(/N)O | 37.3 |
| CCOC(S)(Br)N/C(O)=N/CO | 37.4 |